Ring closure (ring of 6), calculated barrier and reaction energy (gas phase, no zero-point energy)

(barrier, reaction energy; kcal/mol)
C=C(C)/C(=C\C=C\O)SC | CSC1=C(C)CC(O)C=C1 | 29.9 ± 0.7 | -16.5 ± 0.7
N=C=C=C(Br)OC=S | [NH-]C1=C=C(Br)OC=[S+]1 | 21.0 ± 0.6 | 20.3 ± 0.6
CC(=N)C(=C=O)/C=C\OC=S | CC(=N)C1=CC=[O+]C([S-])C1=O | 43.7 ± 2.1 | 25.8 ± 2.2
C=C(CC)N=C=C=CO | CCC1=NC#CC(O)C1 | 52.1 ± 0.7 | 25.7 ± 0.7